Calculated reactions, lowest barriers found (electronic energies, gas phase; machine-learned potential, ±0.6 kcal/mol)

reaction, barrier, reaction energy (kcal/mol)
C[C@H]1C[C@H]2OC[C@@]12S -> C=C(S)C(C)CC=O | 51.9 | -24.3
C[C@H]1C[C@H]2OC[C@@]12S -> CC1CCOCC1=S | 54.6 | -27.6
C[C@H]1C[C@H]2OC[C@@]12S -> C[C@H]1C=C[C@@]1(S)CO | 61.6 | -6.4
C[C@H]1C[C@H]2OC[C@@]12S -> CCCC1OCC1=S | 64.7 | -7.6
C[C@H]1C[C@H]2OC[C@@]12S -> CO[C@@H]1C[C@H](C)C1=S | 70.2 | -5.9